Calculated reaction energies (gas phase, electronic energies; reactants and products apart; closed-shell steps only)

product, reaction energy (kJ/mol)

Reactions of C=C(C(=N)S)C(C)N
C[C@H]1N[C@]1(C)C(N)=S	-28 ± 2
C=C(C#N)C(C)N.S	21 ± 2  (loss of hydrogen sulfide)
C=C=C(N)S.CC=N	169 ± 2
C=CC(=N)S.CC=N	83 ± 2


Reactions of C[C@H]1C[C@@]1(Cl)OC#CF
C/C=C(/Cl)CC(F)=C=O	-233 ± 3
CC1C=C1Cl.O=C=CF	24 ± 3
C=C(Cl)C(C)C(F)=C=O	-234 ± 3


Reactions of C=CSC(F)/N=C(\Br)CS
F/C=N/C(Br)(CS)CC=S	-20 ± 3  ([3,3] sigmatropic shift)
Br.C=CSC(F)/N=C1/CS1	106 ± 3  (loss of hydrogen bromide)
Br.C=CSC(F)N=C=CS	137 ± 3  (loss of hydrogen bromide)
C=CSC(F)N/C(Br)=C\S	23 ± 3  ([1,3] hydrogen shift)


Reactions of C=C1[C@H](F)N2C[C@@H]12
C=C=CC/N=C/F	-46 ± 2


Reactions of C=C(Cl)C1=C(F)[C@H](O)C[C@@H]1C
C/C(Cl)=C1\C(F)=C(O)CC1C	-35 ± 3  ([1,5] hydrogen shift)
C=C(Cl)[C@]12[C@@H](C)C[C@@]1(O)[C@H]2F	120 ± 3
C/C(Cl)=C1/C(F)=C(O)CC1C	-27 ± 3  ([1,5] hydrogen shift)
C=C(Cl)/C(=C\F)C(C)CC=O	51 ± 3


Reactions of C[C@H]1O[C@]1(P)CF
CC(O)C(=P)CF	-43 ± 2
C/C=[O+]/[C-](P)CF	159 ± 2  (ring opening)
CC(=O)C(P)CF	-111 ± 2
C=CC(O)(P)CF	-27 ± 2
CC(O)/C(P)=C\F	-52 ± 2
C=C1OC1C.FP	46 ± 2


Reactions of CC1=C(OCl)C(F)C1
C[C@]1(Cl)C[C@@H](F)C1=O	-223 ± 2  ([1,3] shift of a group)
C=C1CC(F)C1=O.Cl	-143 ± 2  (loss of hydrogen chloride)
C=C(C)/C(=C/F)OCl	-8 ± 2  (ring opening)


Reactions of ClCC1=CCC1.ON1CNSC1
ClC[C@H]1CC[C@@H]1ON1CNSC1	-96 ± 4  (addition)
ON1CSN(C2(CCl)CCC2)C1	-80 ± 4  (addition)
ON1CSN([C@H]2CC[C@@H]2CCl)C1	-95 ± 4  (addition)


Reactions of C/C=C(\C)C(C)(CC)OC
C=O.CC/C(C)=C(\C)CC	51 ± 2  (loss of formaldehyde)
C=C.CC/C(C)=C(\C)OC	113 ± 2  (loss of ethylene)
C=C(CC)/C(C)=C/C.CO	65 ± 2  (loss of methanol)
C/C=C\C.C=C(CC)OC	86 ± 2


Reactions of BSCN1CO1.SC[SiH]1CO1
BSCN1CCO[SiH](CS)O1	-403 ± 3


Reactions of CCC1=CNC1Cl
CC/C(C=N)=C\Cl	-84 ± 2  (ring opening)
CC/C(C=N)=C/Cl	-78 ± 2  (ring opening)
CCC1=CN=C1.Cl	188 ± 2  (loss of hydrogen chloride)
CC[C@]12CN1[C@H]2Cl	48 ± 2
CCC1=CN=C1Cl.[H][H]	241 ± 2  (loss of hydrogen)


Reactions of CN/N=C\CF.C[C@H]1[C@@H]2C(=S)[C@H]12
C/N=N/[C@H](CF)S[C@H]1[C@@H]2[C@@H](C)[C@H]12	-72 ± 4  (addition)
CNN[C@H](CF)SC1=C2[C@@H]1[C@@H]2C	63 ± 4  (addition)